Calculated reactions and barriers (gas phase, no zero-point energy; reactants and products apart; closed-shell steps only)

reactant: C/[C:1](O)=C(\F)[S:2][C:3](C)(CN)[CH3:4]
product: C[C:3](CN)=[CH2:4].C[CH:1](O)C(F)=[S:2]
bonds: broken S2–C3, C4–H5; formed C1–H5
barrier: 50.2 ± 0.8 kcal/mol
reaction energy: 21.7 ± 0.8 kcal/mol

reactant: C/[C:1](O)=C(\F)[S:2][C:3](C)(C)[CH2:4][NH2:5]
product: C[C:1](O)(C(F)=[S:2])[NH2:5].C[C:3](C)=[CH2:4]
bonds: broken S2–C3, C4–N5; formed C1–N5
barrier: 67.9 ± 0.8 kcal/mol
reaction energy: 14.5 ± 0.8 kcal/mol

reactant: CC(C)(CN)S/C(F)=[C:2](/[CH3:1])[OH:3]
product: CC(C)(CN)SC(F)=[C:2]=[O:3].[CH4:1]
bonds: broken C1–C2, O3–H4; formed C1–H4
barrier: 94.1 ± 0.8 kcal/mol
reaction energy: 28.7 ± 0.8 kcal/mol

reactant: C/C(O)=[C:1](\F)[S:2][C:3](C)(C)[CH2:4]N
product: C/C(O)=[C:1](\F)[CH2:4]N.C[C:3](C)=[S:2]
bonds: broken C1–S2, C3–C4; formed C1–C4
barrier: 98.4 ± 0.8 kcal/mol
reaction energy: 19.1 ± 0.8 kcal/mol


reactant: CCC(N)[N:2]=[O:3].COCC(S)[SH:1]
product: CC[C@H](N)[N:2]([S:1][C@@H](S)COC)[OH:3]
bonds: broken S1–H4; formed S1–N2, H4–O3
barrier: 43.1 ± 2.2 kcal/mol
reaction energy: -17.8 ± 0.8 kcal/mol


reactant: C[C@@H](O)[C@@H]([SH:1])[CH2:2]N1CCNS1
product: C[C@@H](O)[C@H]1[S:1][C@@H:2]1N1CCNS1.[H:3][H:4]
bonds: broken S1–H3, C2–H4; formed S1–C2, H3–H4
barrier: 66.9 ± 0.8 kcal/mol
reaction energy: 32.5 ± 0.8 kcal/mol

reactant: C[C@@H:1](O)[C@H:2](CN1CCNS1)[SH:3]
product: C1CN(C[CH:2]=[S:3])SN1.C[CH2:1]O
bonds: broken C1–C2, S3–H4; formed C1–H4
barrier: 81.8 ± 0.8 kcal/mol
reaction energy: 28.6 ± 0.8 kcal/mol